Substituent effects on [R]CC(=O)C=C with silane (addition), calculated (gas phase, electronic energies; relative to separate molecules; lowest routes found)

R = isopropenyl: C=CC(=O)CC(=C)C.[SiH4] → C=C(C)C/C(O)=C/C[SiH3]

| R | barrier (kcal/mol) | reaction energy (kcal/mol) |
|---|---|---|
| trimethylsilyl | 38.0 ± 0.7 | -19.2 ± 0.7 |
| chloro | 36.3 ± 0.5 | -24.2 ± 0.5 |
| cyano | 36.9 ± 0.6 | -23.0 ± 0.6 |
| phenoxy | 37.0 ± 0.9 | -23.0 ± 0.9 |
| isopropenyl | 37.9 ± 0.6 | -23.1 ± 0.6 |
| methoxycarbonyl | 37.5 ± 0.7 | -25.0 ± 0.7 |
| H | 37.7 ± 0.4 | -20.7 ± 0.4 |
| silyl | 38.5 ± 0.5 | -19.8 ± 0.5 |
| ethynyl | 36.6 ± 0.6 | -22.3 ± 0.6 |
| 2-hydroxyethyl | 38.6 ± 0.6 | -19.9 ± 0.6 |
| fluoro | 36.5 ± 0.5 | -23.5 ± 0.5 |
| formyl | 37.5 ± 0.6 | -23.0 ± 0.6 |
| oxiranyl | 37.0 ± 0.7 | -24.6 ± 0.6 |